Computed reactions, easiest found (gas phase, no zero-point energy; machine-learned potential)

product, barrier, reaction energy (eV)

# NC(=O)C1NO1
NC(=O)NC=O	1.62 ± 0.09	-3.18 ± 0.02
NC(=O)/C=[NH+]/[O-]	1.97 ± 0.09	-0.50 ± 0.02
N=C(O)C1NO1	2.14 ± 0.02	0.58 ± 0.02
N[C@]1(O)[C@H]2ON21	2.26 ± 0.02	1.81 ± 0.02
N/C(O)=C1/NO1	2.93 ± 0.02	1.74 ± 0.02